Calculated reaction energies (gas phase, electronic energies; reactants and products apart; closed-shell steps only; machine-learned potential)

C=C1CNCC1(Cl)C(O)O

| product | reaction energy (kcal/mol) | kind |
|---|---|---|
| C=C1CNCC1(Cl)C=O.O | 11 ± 1 | loss of water |
| C=NC/C(C)=C(/Cl)C(O)O | 13 ± 1 |  |
| C=C1CNCC1Cl.O=CO | 3 ± 1 | loss of formic acid |
| CC1=C(C(O)O)C(Cl)NC1 | -10 ± 1 |  |
| C[C@]12CN1C[C@]2(Cl)C(O)O | 26 ± 1 |  |
| C=NCC(=C)C(Cl)C(O)O | 15 ± 1 |  |

CC/C(C)=C(\C)O/C=N/C

| product | reaction energy (kcal/mol) | kind |
|---|---|---|
| C=C(CC)C1(C)OCN1C | 19 ± 1 |  |
| C=C(CC)C(C)=O.C=NC | 13 ± 1 |  |

C=NC1=C(F)CC=C1SC

| product | reaction energy (kcal/mol) | kind |
|---|---|---|
| C=NC1=C(SC)CC=C1F | -2 ± 1 | [1,5] hydrogen shift |
| C=NC1=C(SC)C=CC1F | 0 ± 1 | [1,5] hydrogen shift |
| C=NC1=C(F)CC[C-]1[S+]=C | 30 ± 1 | [1,4] hydrogen shift |
| C=NC1=C=CC=C1SC.F | 73 ± 2 | loss of hydrogen fluoride |
| CS[C@]12C3=C(F)C[C@H]1CN32 | 79 ± 1 |  |

CS/C(C)=C\O.NC#CS

| product | reaction energy (kcal/mol) | kind |
|---|---|---|
| CSC(C)(CO)C(N)=C=S | -29 ± 1 | addition |

O=CCC(O)=S

| product | reaction energy (kcal/mol) | kind |
|---|---|---|
| C=CO.O=C=S | -3 ± 1 |  |
| O=CCC(=O)S | -2 ± 1 | [1,3] hydrogen shift |
| O/C=C/C(O)=S | 1 ± 1 | [1,3] hydrogen shift |
| C=C=O.OC=S | 24 ± 1 | loss of ketene |

CO[C@H](C)[C@@H]1CN1

| product | reaction energy (kcal/mol) | kind |
|---|---|---|
| COC(C)CC=N | -16 ± 1 |  |
| C/N=C/C(C)OC | -11 ± 1 |  |
| C=NCC(C)OC | -8 ± 1 |  |
| C/C=C1/CN1.CO | 26 ± 1 | loss of methanol |

CC1=NC(O)=C(F)C(C)(C)N1

| product | reaction energy (kcal/mol) | kind |
|---|---|---|
| CC(=N)/N=C(/O)C(F)=C(C)C | 13 ± 1 | ring opening |
| CC1=[NH+]C(C)(C)C(F)=C([O-])N1 | 18 ± 1 | [1,3] hydrogen shift |
| CC1=NC(C)(C)C(F)C(O)=N1 | -6 ± 1 | [1,5] hydrogen shift |
| CC1=C(F)C(O)=NC(C)(C)N1 | 0 ± 1 | [1,5] shift of a group |
| CC1=N[C@]2(O)C[C@](C)(N1)[C@@H]2F | 4 ± 1 |  |

C=C1OC/C1=N\CF

| product | reaction energy (kcal/mol) | kind |
|---|---|---|
| C=C=C=NCF.C=O | 38 ± 1 | retro-[2+2] cycloaddition |
| CC1=C(/N=C/F)CO1 | 0 ± 1 | [1,5] hydrogen shift |
| C#C/C(CO)=N/CF | 14 ± 1 |  |